Calculated barriers (gas phase, no zero-point energy; machine-learned potential, ±2 kcal/mol)

COC1=CC=[C:2]=C1[CH3:1] → COC1=CC=[CH:2]C1=[CH2:1] ([1,3] hydrogen shift): broken C1–H3; formed C2–H3; barrier 38 kcal/mol

COC1=C[CH:2]=[C:1]=C1C → COC1=C(C)[CH:1]=[C:2]=C1 ([1,5] hydrogen shift): broken C2–H3; formed C1–H3; barrier 58 kcal/mol